Lowest calculated barriers found (gas phase, electronic energies; products apart; closed-shell steps only)

product, barrier, reaction energy (kJ/mol)

C=CC(F)O/C=C/F
O=CC(F)C/C=C/F	136 ± 3	-65 ± 2


COC/C(S)=C/N
COCC(S)C=N	166 ± 2	14 ± 2
C=C(S)CN.C=O	215 ± 2	68 ± 2


COC(=O)/C=C\C[SiH3]
C=C/C=C(/OC)O[SiH3]	116 ± 2	10 ± 2
COC1=CCC[SiH2]O1	189 ± 3	-82 ± 2


CC1=C2COC1NO2
C[C@]12N[C@H]1OCC2=O	28 ± 9	-432 ± 2
C=C1ON[C@H]2O[C@@]12C	47 ± 2	-262 ± 2


C=C(C=O)C(C)CC
C/C=C(/C)C=O.C=C	241 ± 2	106 ± 1
C[C@H]1[C@H](C)C1(C)C=O	311 ± 8	23 ± 1
CC1CCC/C1=C\O	342 ± 2	-23 ± 1
C#CC(C)CC.[C-]#[O+].[H][H]	382 ± 1	214 ± 1


Cc1ccc(/C=C/C[SiH3])cc1
CC1=CC/C(=C\C2C[SiH2]2)C=C1	249 ± 3	165 ± 3
Cc1ccc(C2CC[SiH2]2)cc1	254 ± 9	-5 ± 3
CC1=CC/C(=C\C=C/[SiH3])C=C1	348 ± 3	117 ± 3
CC1=C[C@H]2C3=C[C@@H]1[C@@H](C[SiH3])[C@H]32	495 ± 3	443 ± 9